Addition, calculated (gas phase, electronic energies; relative to separate molecules; closed-shell steps only; ±0.7 kcal/mol)

reaction energy in kcal/mol
NC1([SiH3])C=N1.OC/N=N\C=S>>NC1([SiH2]SC/N=N\CO)C=N1  -40
C=CCCCl.C=CN(C)C>>CC(C/C=C\CCl)N(C)C  -19
CC(Cl)c1ccc(C(F)(F)F)cc1.[N-]=[N+]=N>>C[C@H](Cl)C1=CC[C@@](N=[N+]=[N-])(C(F)(F)F)C=C1  15
C=[N+](C)[O-].CN(C)CCCl>>CN(O)CCN(C)CCCl  -19
C=CC(C)Cl.CO>>CO[C@H](C)[C@@H](C)Cl  -19
C#CCCCl.C=CN(C)C>>C#CC[C@H](Cl)[C@H](C)N(C)C  -20